[4+2] cycloaddition, calculated reaction energy and barrier (gas phase, no zero-point energy; relative to separate molecules; closed-shell steps only; ±0.8 kcal/mol)

(reaction energy, barrier; kcal/mol)
C=Cc1nosc1=O.CC1=C(C=S)C1 | C[C@@]12CC1=CSC[C@@H]2c1nosc1=O | -43.4 | 11.2
NC1(Cl)N=C1O.O=C=C1N=N1 | N[C@@]1(Cl)N2N3N=C3C(=O)[C@]21O | -13.1 | 18.4
C#CC(=S)C=S.FC1=C2CN2N=C1 | FC1=C2CN2N2SC(C=S)=C=CC12 | +11.3 | 21.6
C=C1N=N1.N#CC1(Br)CN1 | BrC1(C2=NN3N=C3C2)CN1 | +1.5 | 37.2
C=C(C=O)ON.C=C1C=NC1C | C[C@@H]1C2=CN1C[C@@](C=O)(ON)C2 | +27.5 | 43.3
NC(S)OC=O.S=C1CC=C1S | N[C@@H](S)O[C@@H]1O[C@H]2CC(=C2S)S1 | +42.1 | 48.9